Isomers, calculated energies in kJ/mol (gas phase, electronic energies; best shapes found; ±3 kJ/mol)

CC1=NCCC1(O)C=O < CC1=C(C=O)CCN1O < C/C(=N\O)C1(C=O)CC1
0, 141, 190